Calculated barriers (electronic energies, gas phase; relative to separate molecules; ±3 kJ/mol)

BrC[C:1]1=N[CH2:2]1.C=C1NC1(F)[OH:3]>>C=C1NC1(F)[O:3]/[C:1](CBr)=N\[CH3:2]
broken C1-C2, O3-H4; formed C1-O3, C2-H4
Ea = 201 kJ/mol